Easiest reactions found, calculated (gas phase, electronic energies; products apart; closed-shell steps only; machine-learned potential)

Start: O=C1C(CO)=NCC1O
1. O=C1[C@H](O)CN[C@]12CO2; barrier 53.2 ± 0.6 kcal/mol   ΔE +20.2 ± 0.6 kcal/mol
2. OCC1=NC[C@H]2O[C@@]12O; barrier 56.1 ± 0.6 kcal/mol   ΔE +19.9 ± 0.6 kcal/mol
3. O[C@H]1CN=C2CO[C@]21O; barrier 62.1 ± 0.6 kcal/mol   ΔE +34.0 ± 0.7 kcal/mol
4. OCC1=NCC(O)=C1O; barrier 70.2 ± 0.7 kcal/mol   ΔE +2.3 ± 0.7 kcal/mol
5. O.O=C1C=CN=C1CO; barrier 73.5 ± 0.7 kcal/mol   ΔE +15.7 ± 0.6 kcal/mol  (loss of water)
6. O=C1/C(=C\O)NCC1O; barrier 75.7 ± 0.6 kcal/mol   ΔE -1.4 ± 0.6 kcal/mol  ([1,3] hydrogen shift)
7. O=C=C(CO)NCC=O; barrier 77.4 ± 0.7 kcal/mol   ΔE +25.9 ± 0.6 kcal/mol
8. O=C1[C@H]2CN[C@]1(CO)O2; barrier 78.3 ± 0.7 kcal/mol   ΔE +28.2 ± 0.7 kcal/mol
9. C/N=C(/CO)C(=O)C=O; barrier 94.6 ± 0.6 kcal/mol   ΔE +19.4 ± 0.6 kcal/mol
10. C=O.O=C1C=NCC1O; barrier 101.8 ± 0.7 kcal/mol   ΔE +24.4 ± 0.6 kcal/mol  (loss of formaldehyde)

* * *

Start: CCC1(CC(N)CN)CC1
1. CCC1(/C=C/CN)CC1.N; barrier 72.3 ± 0.7 kcal/mol   ΔE +15.7 ± 0.7 kcal/mol  (loss of ammonia)
2. CCC1(C)CC1.N=CCN; barrier 85.9 ± 2.1 kcal/mol   ΔE +18.4 ± 0.7 kcal/mol
3. CCC1(/C=C/N)CC1.CN; barrier 108.6 ± 0.7 kcal/mol   ΔE +21.9 ± 0.7 kcal/mol  (loss of methylamine)

* * *

Start: CN/C(OC)=C(\C)ON
1. CN=C=C(C)ON.CO; barrier 58.4 ± 0.6 kcal/mol   ΔE +25.1 ± 0.6 kcal/mol  (loss of methanol)

* * *

Start: C1CONCNN1
1. C=NOCCNN; barrier 60.5 ± 0.5 kcal/mol   ΔE +3.6 ± 0.5 kcal/mol
2. N=CNNCCO; barrier 62.2 ± 0.5 kcal/mol   ΔE -38.0 ± 0.5 kcal/mol
3. C=NNCCON; barrier 64.7 ± 0.5 kcal/mol   ΔE +5.2 ± 0.5 kcal/mol
4. C=CNNCNO; barrier 77.2 ± 0.5 kcal/mol   ΔE +6.7 ± 0.5 kcal/mol
5. [O-][NH+]1CCNNC1; barrier 77.3 ± 0.5 kcal/mol   ΔE +7.3 ± 0.5 kcal/mol  ([1,2] shift of a group)
6. NC1NNCCO1; barrier 80.0 ± 0.5 kcal/mol   ΔE -42.2 ± 0.5 kcal/mol